Easiest reactions found, calculated (electronic energies, gas phase; products apart; closed-shell steps only; machine-learned potential, ±0.7 kcal/mol)

# C[C@H]1[SiH2]CN(C)[C@]1(N)C#CN
→ CC1[SiH2]C[NH+](C)C1(N)C#C[NH-]: ΔE = 24 kcal/mol, Ea = 46 kcal/mol  ([1,5] hydrogen shift)
→ C=C[SiH2]CN(C)C(N)=C=CN: ΔE = 10 kcal/mol, Ea = 51 kcal/mol
→ CC[SiH2]CN(C)C(=N)C#CN: ΔE = 0 kcal/mol, Ea = 65 kcal/mol
→ C[C@H]1[SiH2]CN(C)[C@]1(N)C=C=N: ΔE = -13 kcal/mol, Ea = 76 kcal/mol
→ C[C@H]1[SiH2]CN(C)[C@@]12N/C2=C/N: ΔE = 3 kcal/mol, Ea = 77 kcal/mol

---

# C=C=C(CO)OC=O
→ O=COCC#CCO: ΔE = 0 kcal/mol, Ea = 44 kcal/mol  ([3,3] sigmatropic shift)
→ C=O.CC#COC=O: ΔE = 29 kcal/mol, Ea = 51 kcal/mol  (loss of formaldehyde)
→ CC#CCO.O=C=O: ΔE = -23 kcal/mol, Ea = 52 kcal/mol  (loss of carbon dioxide)
→ C=C=C=CO.O=CO: ΔE = 16 kcal/mol, Ea = 64 kcal/mol  (loss of formic acid)
→ C=C(O)C(=C)OC=O: ΔE = -20 kcal/mol, Ea = 68 kcal/mol  ([1,3] shift of a group)

---

# OCC1(/C(O)=C\S)CNC1
→ CNC/C(CO)=C(\O)C=S: ΔE = -9 kcal/mol, Ea = 55 kcal/mol
→ O=C(CS)C1(CO)CNC1: ΔE = -9 kcal/mol, Ea = 57 kcal/mol  ([1,3] hydrogen shift)
→ CO.OC(C=S)=C1CNC1: ΔE = 20 kcal/mol, Ea = 68 kcal/mol  (loss of methanol)
→ O/C(=C/S)C1(O)CCNC1: ΔE = -24 kcal/mol, Ea = 91 kcal/mol
→ C=O.O/C(=C/S)C1CNC1: ΔE = 18 kcal/mol, Ea = 95 kcal/mol  (loss of formaldehyde)